Calculated reaction energies (gas phase, no zero-point energy; reactants and products apart; closed-shell steps only)

**CCN(C)N=C=C(Cl)Cl**

| product | reaction energy (eV) | kind |
|---|---|---|
| C/C=N/C.N#CC(Cl)Cl | -1.15 ± 0.03 |  |
| C=NCC.N#CC(Cl)Cl | -0.98 ± 0.03 |  |
| C/N=N\C=C(Cl)Cl.C=C | 0.75 ± 0.03 | loss of ethylene |


**C=C1OC1(C)C.N/N=C(/N)CCl**

| product | reaction energy (eV) | kind |
|---|---|---|
| CC1(C)OC1(C)N(N)C(=N)CCl | -1.31 ± 0.04 | addition |


**CC1OCCP1**

| product | reaction energy (eV) | kind |
|---|---|---|
| C/C=P/CCO | 0.46 ± 0.02 |  |
| C/C=P\CCO | 0.49 ± 0.02 |  |
| C=CPCCO | 0.58 ± 0.02 |  |
| C=COCCP | 0.87 ± 0.02 |  |
| C=CPC(C)O | 0.51 ± 0.02 |  |
| CC=O.CC=P | 1.07 ± 0.02 | loss of acetaldehyde |


**O=C(F)OC1(F)C=C1**

| product | reaction energy (eV) | kind |
|---|---|---|
| O=C(F)OC1C=C1F | 0.40 ± 0.02 | [3,3] sigmatropic shift |
| FC1=CC1F.O=C=O | -0.01 ± 0.02 | loss of carbon dioxide |
| O=C(F)F.O=C1C=C1 | 0.54 ± 0.02 |  |
| O=C(F)/C=C\C(=O)F | -1.93 ± 0.02 |  |
| O=C(F)OC1=CC1F | 0.34 ± 0.02 | [1,3] shift of a group |


**CCC1=CN=C=C1C**

| product | reaction energy (eV) | kind |
|---|---|---|
| CCC1=CC1(C)C#N | -1.57 ± 0.09 | [1,3] shift of a group |
| C=C1C=NC=C1CC | -2.74 ± 0.09 | [1,3] hydrogen shift |
| CC1=CN=CC12CC2 | -2.48 ± 0.09 |  |
| C/C=C1/C=NC=C1C | -2.86 ± 0.09 | [1,5] hydrogen shift |


**C/C=C(/OCC)C(N)C#N**

| product | reaction energy (eV) | kind |
|---|---|---|
| C/C=C(\C=N)OCC.[C-]#[NH+] | 1.54 ± 0.03 |  |
| C=C.CCC(=O)C(N)C#N | 0.34 ± 0.03 | loss of ethylene |